Calculated relative energies of isomers, kcal/mol (electronic energies, gas phase; best shapes found; ±0.7 kcal/mol)

C=C[C@@H](C)[C@@H]1S[C@]1(C)OC < C=CC(C)/C(S)=C(/C)OC < C=C[C@@H](C)[C@H](S)C(=C)OC < C=C[C@@H](C)C(=S)[C@H](C)OC < C=C[C@H]1C[C@@H]1[C@](C)(S)OC
0.0, 4.7, 5.2, 5.5, 11.2